Calculated reactions (gas phase, no zero-point energy; closed-shell steps only)

Reactions of C=CC(OC(C)=O)C(C)=O
- CC(=O)/C=C/COC(C)=O: barrier 45 ± 1 kcal/mol
- C=C[C@H]1OC(=C)O[C@@]1(C)O: barrier 57 ± 1 kcal/mol
- C=C1O[C@H](C)[C@H](C(C)=O)O1: barrier 65 ± 1 kcal/mol
- C=C=CC(C)=O.CC(=O)O: barrier 66 ± 1 kcal/mol
- C=C/C(OC(C)=O)=C(\C)O: barrier 75 ± 1 kcal/mol
- C=CC(OC(=C)O)C(C)=O: barrier 76 ± 1 kcal/mol
- C=C=O.C=CC(O)C(C)=O: barrier 77 ± 1 kcal/mol
- C[C]O/C(=C\CO)C(C)=O: barrier 100 ± 1 kcal/mol

* * *

Reactions of C=CCOC(=O)CC(=O)OC
- C/C=C\OC(=O)CC(=O)OC: barrier 64 ± 1 kcal/mol
- C=CCOC(=O)/C=C(\O)OC: barrier 66 ± 1 kcal/mol
- COC(=O)C=C1OCCCO1: barrier 74 ± 1 kcal/mol
- C=CCCC(=O)OC.O=C=O: barrier 85 ± 2 kcal/mol
- C=CC(=O)CC(=O)OC.C=O: barrier 86 ± 1 kcal/mol
- C=CCOC1(O)COC(=O)C1: barrier 87 ± 1 kcal/mol

* * *

Reactions of C=C(CO)C(N)OC
- C/C(=C/N)CO.C=O: barrier 44 ± 1 kcal/mol
- C=C(C=N)CO.CO: barrier 52 ± 1 kcal/mol
- C=C(C=O)CO.CN: barrier 71 ± 1 kcal/mol
- CO[C@H]1N[C@]1(C)CO: barrier 75 ± 1 kcal/mol
- C=CC(N)OC.C=O: barrier 94 ± 1 kcal/mol

* * *

Reactions of C=C(Br)/C=C\N
- C=C=CC=[NH2+].[Br-]: barrier 25 ± 1 kcal/mol
- C/C(Br)=C\C=N: barrier 27 ± 1 kcal/mol
- NC1C=C(Br)C1: barrier 54 ± 1 kcal/mol
- C/C(Br)=C/C=N: barrier 63 ± 1 kcal/mol
- N=C[C@H]1C[C@@H]1Br: barrier 68 ± 1 kcal/mol

* * *

Reactions of C=CCOC(=O)CCO
- C=CCOC(=C)O.C=O: barrier 51 ± 1 kcal/mol
- C=CCO.O=C1CCO1: barrier 61 ± 1 kcal/mol
- CC1CO/C(=C/CO)O1: barrier 63 ± 1 kcal/mol
- C/C=C\OC(=O)CCO: barrier 66 ± 1 kcal/mol
- C=C=C.O=C(O)CCO: barrier 68 ± 1 kcal/mol
- C=CC=O.O=CCCO: barrier 75 ± 1 kcal/mol
- O=CCCC(=O)CCO: barrier 78 ± 1 kcal/mol
- C=CCOC(C)=O.C=O: barrier 96 ± 1 kcal/mol

* * *

Reactions of C#CCC(=O)OCC=C
- C#C/C=C(\O)OCC=C: barrier 70 ± 1 kcal/mol
- C#CC=C=O.C=CCO: barrier 73 ± 1 kcal/mol
- C=CCOc1ccco1: barrier 76 ± 1 kcal/mol
- C=CCOC1C=C=CO1: barrier 85 ± 1 kcal/mol
- C#CC1CCCOC1=O: barrier 90 ± 1 kcal/mol